Calculated relative energies of isomers, kJ/mol (electronic energies, gas phase; best shapes found; machine-learned potential, ±3 kJ/mol)

| isomer | energy |
|---|---|
| C1ONC2(CNCS2)O1 | 0 |
| SCNCC1=NOCO1 | 9 |
| C=NCC1(S)NOCO1 | 72 |
| SCN/C=C1/NOCO1 | 84 |

| isomer | energy |
|---|---|
| C=C1CCSCC1(N)C#N | 0 |
| N#C[C@@]1(N)C[C@]12CCSC2 | 24 |
| C#CCCSCC(N)=C=N | 254 |

| isomer | energy |
|---|---|
| CN1CCSC12CC2 | 0 |
| C=CN(C)C1(S)CC1 | 47 |
| C[N+]1=C(S)CCC[CH-]1 | 55 |
| C/C=[N+](/C)C1([S-])CC1 | 124 |
| C/C=[N+](\C)C1([S-])CC1 | 131 |
| C=C[NH+](C)C1([S-])CC1 | 171 |

| isomer | energy |
|---|---|
| CC/C=C1\C(=S)C=C1C | 0 |
| CCC#C/C(C)=C\C=S | 26 |
| CCC=C=C(C)C=C=S | 60 |